Isomers by computed energy, kJ/mol (electronic energies, gas phase; best shapes found)

| isomer | energy |
|---|---|
| CBOC(C)C=S | 0 |
| CB1S[C@H]1[C@@H](C)O | 19 ± 2 |
| CB/C(S)=C(/C)O | 79 ± 2 |
| CBC(=S)C(C)O | 112 ± 2 |
| C[B-]1=C(C(C)O)[SH+]1 | 156 ± 2 |
| CB[C@]1(S)O[C@@H]1C | 180 ± 2 |

---

| isomer | energy |
|---|---|
| CC(F)ON=O | 0 |
| CC(F)[N+](=O)[O-] | 24 ± 2 |
| C/C(F)=[N+](/[O-])O | 96 ± 2 |
| CO/[N+]([O-])=C/F | 162 ± 2 |

---

| isomer | energy |
|---|---|
| C=CC1COC=C/C1=N\C | 0 |
| C=CC(C)/C(=C\C=O)N=C | 27 ± 3 |
| C=CC1COCC=C1N=C | 40 ± 3 |
| C=C[C@H]1COC[C@H]2CN=C21 | 61 ± 3 |

---

| isomer | energy |
|---|---|
| CC[C@@]1(S)C=CCN[C@H]1C | 0 |
| C=C[C@@H]1S[C@@]1(CC)[C@H](C)N | 35 ± 3 |
| C=C=C[C@](S)(CC)[C@H](C)N | 109 ± 3 |

---

| isomer | energy |
|---|---|
| C/N=C1/CO[C@H](C)[C@@H]1Cl | 0 |
| C=C(NC)C(Cl)CC=O | 3 ± 3 |
| C=COC/C(=C/Cl)NC | 85 ± 3 |

---

| isomer | energy |
|---|---|
| CO/C=N/OC(=O)Cc1ccco1 | 0 |
| CO/C=N/OC(=O)C=C=CCC=O | 134 ± 4 |
| CO/C=N/OC(=O)CC#CCC=O | 138 ± 4 |

---

| isomer | energy |
|---|---|
| CC1=C(O)NCN(O)N1 | 0 |
| CC(=N)C(O)NCN=O | 6 ± 3 |
| C/C(N)=C(\O)NCN=O | 21 ± 3 |
| CC1=C([O-])[NH2+]CN(O)N1 | 103 ± 3 |

---

| isomer | energy |
|---|---|
| CC(=O)NCC(F)c1ccc(Cl)cc1 | 0 |
| C/C(O)=N\CC(F)c1ccc(Cl)cc1 | 57 ± 4 |
| CC1=NC[C@H](F)C2=CC=C(Cl)C[C@@H]2O1 | 172 ± 4 |

---

| isomer | energy |
|---|---|
| NCN([SiH3])C(N=C=O)ON | 0 |
| N#COC(ON)N([SiH3])CN | 82 ± 3 |
| N=C1NCN(C([SiH3])ON)O1 | 228 ± 3 |
| N#CON(CN)C([SiH3])ON | 321 ± 3 |

---

| isomer | energy |
|---|---|
| CS(=O)(=O)/C=N\OC(=O)CON=O | 0 |
| CS(=O)(=O)/C=N\OC(=O)C[N+](=O)[O-] | 4 ± 4 |
| C=[N+]([O-])OC(=O)O/N=C\S(C)(=O)=O | 71 ± 4 |
| CS(=O)(=CN=O)OC(=O)C[N+](=O)[O-] | 188 ± 4 |